[1,5] hydrogen shift, calculated barrier (gas phase, no zero-point energy; closed-shell steps only; from a machine-learned potential, ±0.6 kcal/mol)

(barrier; kcal/mol)
OCCc1ccc[nH]1 | OCCC1=NCC=C1 | 50.5
CC(=O)Oc1ccc(CF)[nH]1 | CC(=O)OC1C=CC(CF)=N1 | 52.8
COc1ccc[nH]1 | COC1C=CC=N1 | 52.8
N#Cc1ccc(F)[nH]1 | N#CC1=NC(F)C=C1 | 53.3
C/C=C1/C[SiH2]C(Br)N=C1C | CCC1=C(C)N=C(Br)[SiH2]C1 | 54.5
CC(=O)c1ccc(P(C)C)[nH]1 | CC(=O)C1C=CC(P(C)C)=N1 | 56.0